[1,3] shift of a group, calculated barrier and reaction energy (gas phase, no zero-point energy; closed-shell steps only; machine-learned potential)

(barrier, reaction energy; eV)
O=C1CC(=S)OP1>>C=C1OPC(=O)S1  2.26 ± 0.03  +0.02 ± 0.02
N=CN1CC1N>>NC1CNC=N1  2.41 ± 0.02  -1.21 ± 0.02
C[C@@H]1S[C@H]1CBr>>[CH2-]C1C(C)[S+]1Br  2.65 ± 0.09  +2.53 ± 0.09
CCC(C)=C(OC)OC>>CCC(C)(C)C(=O)OC  3.00 ± 0.09  -1.76 ± 0.02
C/C=C1/CC(C)OCO1>>C[C@@H]1CC(=O)[C@H](C)CO1  3.14 ± 0.09  -0.66 ± 0.02
CC(N)(N)C1(N)CC1>>CC1(N)[NH2+]CC[C-]1N  3.41 ± 0.09  +2.17 ± 0.03